Computed reactions, easiest found (electronic energies, gas phase; reactants and products apart; closed-shell steps only)

C=CC(C)CCSC
→ C/C=C/C.C=CSC: barrier 2.40 ± 0.02 eV, ΔE 0.88 ± 0.02 eV
→ CS[C@@H]1C[C@H](C)[C@H]1C: barrier 4.06 ± 0.02 eV, ΔE -0.04 ± 0.02 eV
→ CS[C@@H]1CC[C@@H](C)C1: barrier 4.28 ± 0.02 eV, ΔE -0.72 ± 0.02 eV

C1C2OP12.OON(O)C=S
→ OON(O)[C@@H]1C[C@@H]2OP2S1: barrier 1.31 ± 0.04 eV, ΔE -2.96 ± 0.03 eV

FC1(C(=S)C=S)CS1
→ FC1(C(S)=C=S)CS1: barrier 2.32 ± 0.09 eV, ΔE 0.08 ± 0.02 eV  ([1,3] hydrogen shift)
→ FCC(=S)C(=S)C=S: barrier 2.82 ± 0.03 eV, ΔE 0.04 ± 0.02 eV

C=CC(=C)Br.N=C(N)CF
→ NC1(CF)CC(Br)=CCN1: barrier 1.28 ± 0.03 eV, ΔE -1.02 ± 0.03 eV  ([4+2] cycloaddition)
→ NC1(CF)CC=C(Br)CN1: barrier 1.48 ± 0.03 eV, ΔE -1.14 ± 0.03 eV  ([4+2] cycloaddition)
→ C=C(Br)CCNC(=N)CF: barrier 2.00 ± 0.03 eV, ΔE -0.78 ± 0.03 eV  (addition)
→ C/C(Br)=C\CNC(=N)CF: barrier 2.05 ± 0.03 eV, ΔE -0.76 ± 0.03 eV  (addition)
→ C=C=C(Br)CNC(N)CF: barrier 2.05 ± 0.03 eV, ΔE 0.52 ± 0.03 eV  (addition)